Isomers, calculated energies in kcal/mol (gas phase, electronic energies; best shapes found; ±0.6 kcal/mol)

CC1=C(C(C)N)CCO1 < C=C1OCC[C@@H]1[C@@H](C)N < C=C=C(CCO)C(C)N
0.0, 1.9, 28.1

C=C=C1N=C(C)CC1=O < CC1=C=NC(C)=CC1=O < CC#C/N=C(/C)C=C=O < C=C(C=C=O)NC#CC < CC=C=NC(C)=C=C=O < C=C=C=NC(C)C=C=O
0.0, 13.3, 18.9, 31.5, 31.9, 39.0